Computed reactions, easiest found (electronic energies, gas phase; reactants and products apart; closed-shell steps only; machine-learned potential)

CC(=O)C1=P(O)=C1C
* CC1=C2C(C)(O)P12=O, Ea = 18.3 ± 0.6 kcal/mol   reaction energy 11.4 ± 0.6 kcal/mol
* CC(=O)/C=C(\C)P=O, Ea = 41.0 ± 0.6 kcal/mol   reaction energy -11.4 ± 0.6 kcal/mol
* C=C1/C(=C(/C)O)P1O, Ea = 41.4 ± 0.6 kcal/mol   reaction energy 15.2 ± 0.6 kcal/mol
* C/C=C(/P=O)C(C)=O, Ea = 46.2 ± 0.6 kcal/mol   reaction energy -12.7 ± 0.6 kcal/mol
* C=C(O)C1=P(O)=C1C, Ea = 67.0 ± 0.6 kcal/mol   reaction energy 8.4 ± 0.6 kcal/mol

* * *

CNO[SiH2][C@](C)(CO)[C@H](S)Br
* C=N.C[C@](CO)([SiH2]O)[C@H](S)Br, Ea = 56.5 ± 0.8 kcal/mol   reaction energy -23.1 ± 0.8 kcal/mol
* CNO[SiH2]S[C@H](Br)[C@@H](C)CO, Ea = 66.9 ± 0.8 kcal/mol   reaction energy -17.4 ± 0.8 kcal/mol
* CNO[SiH2]C(C)CO.S=CBr, Ea = 83.8 ± 0.8 kcal/mol   reaction energy 24.7 ± 0.8 kcal/mol

* * *

CN/C(C)=C1/CCC1=N
* C/N=C(\C)C1=C(N)CC1, Ea = 13.4 ± 0.6 kcal/mol   reaction energy 1.5 ± 0.6 kcal/mol
* C[C@H]1N(C)[C@]12CCC2=N, Ea = 80.3 ± 0.6 kcal/mol   reaction energy 20.1 ± 0.6 kcal/mol
* CC/C(C#N)=C(\C)NC, Ea = 85.0 ± 0.7 kcal/mol   reaction energy -18.8 ± 0.6 kcal/mol
* C=[NH+]C(C)C1=C([NH-])CC1, Ea = 85.1 ± 2.1 kcal/mol   reaction energy 65.3 ± 2.1 kcal/mol
* CN/C(C)=C/CC=C=N, Ea = 86.5 ± 0.7 kcal/mol   reaction energy 14.4 ± 0.6 kcal/mol

* * *

CCC1=N[SiH2]C=N1
* CCc1nc[siH][nH]1, Ea = 50.2 ± 0.5 kcal/mol   reaction energy 3.9 ± 0.5 kcal/mol
* C/C=C1\[N-][SiH2]C=[NH+]1, Ea = 60.5 ± 0.5 kcal/mol   reaction energy 25.5 ± 0.6 kcal/mol
* C/C=C1\N=C[SiH2]N1, Ea = 70.2 ± 0.5 kcal/mol   reaction energy -2.8 ± 0.5 kcal/mol
* CC=C=N[SiH2]C=N, Ea = 75.1 ± 0.5 kcal/mol   reaction energy 22.8 ± 0.5 kcal/mol

* * *

CB1SC1C=O.Cl/C=C1/C[SiH2]1
* CB1S[C@H]1[C@@H](O)[C@@H](Cl)C1=C[SiH2]1, Ea = 32.1 ± 0.8 kcal/mol   reaction energy -17.6 ± 0.8 kcal/mol
* CB1S/C1=C/O[C@H](Cl)[C@@H]1C[SiH2]1, Ea = 35.8 ± 0.8 kcal/mol   reaction energy -10.3 ± 0.8 kcal/mol
* CB1C=CO[C@H](Cl)[C@@]2(C[SiH2]2)S1, Ea = 38.5 ± 2.1 kcal/mol   reaction energy -39.1 ± 0.8 kcal/mol
* CB1S[C@]2(C[SiH2]2)[C@@H](Cl)[C@H]1C=O, Ea = 39.0 ± 2.1 kcal/mol   reaction energy -53.3 ± 0.8 kcal/mol
* CB1S[C@H]1CO[C@@H](Cl)C1=C[SiH2]1, Ea = 44.8 ± 0.8 kcal/mol   reaction energy -8.2 ± 0.8 kcal/mol
* CB1S[C@H]1CO[C@H](Cl)C1=C[SiH2]1, Ea = 45.5 ± 0.8 kcal/mol   reaction energy -8.1 ± 0.8 kcal/mol

* * *

CCSC(C)(C#CN)P(C)O
* CC(=C=CN)P(C)O.CC=S, Ea = 40.0 ± 0.8 kcal/mol   reaction energy 17.4 ± 0.8 kcal/mol
* CP(O)[C@]1(C)SCC[C@H]1[C]N, Ea = 57.3 ± 0.8 kcal/mol   reaction energy -3.3 ± 0.8 kcal/mol
* CCSC(C)C#CN.CP=O, Ea = 71.2 ± 0.8 kcal/mol   reaction energy 24.0 ± 0.8 kcal/mol
* CCSC(C)(C=C=N)P(C)O, Ea = 75.5 ± 0.8 kcal/mol   reaction energy -9.9 ± 0.8 kcal/mol